Isomers by computed energy, kcal/mol (gas phase, electronic energies; best shapes found; from a machine-learned potential, ±0.5 kcal/mol)

C=C1C=COC1  0
C#CCCC=O  17
O=CC=C1CC1  18
O/C=C\C1=CC1  37
C1=CC2(CC2)O1  39

CC[SiH](C)N  0
CC[SiH2]CN  36
CC[SiH-]C[NH3+]  89